Easiest calculated reactions found for N=C=NC[N+](=O)[O-], by partner (gas phase, no zero-point energy; reactants and products apart; closed-shell steps only; ±0.03 eV)

| partner | products | barrier (eV) | reaction energy (eV) |
|---|---|---|---|
| phosphine | O=[N+]([O-])C/N=C/NP | 2.38 | -1.14 |
| trimethylamine | C[N+](C)(C)[O-].N=C=NCN=O | 2.60 | 1.72 |
| methanethiol | C[SH]=O.N=C=NCN=O | 2.73 | 0.81 |
| silane | N=CN([SiH3])C[N+](=O)[O-] | 1.50 | -1.83 |
| hydrogen cyanide | C#[N+][O-].N=C=NCN=O | 4.08 | 2.03 |
| hydrogen chloride | N=C=NCCl.O=NO | 1.71 | -0.03 |